[1,3] hydrogen shift, calculated barrier and reaction energy (gas phase, no zero-point energy; closed-shell steps only)

barrier, reaction energy in kcal/mol
C[SiH2]/C(C)=C\CN=S | C[SiH2]/C(C)=C\C=N\S | 47.8 ± 2.1 | -21.7 ± 2.1
PC1=NCC1 | P=C1CCN1 | 46.9 ± 0.4 | -3.8 ± 0.4
C=CCSP | C/C=C/SP | 79.5 ± 0.4 | -1.3 ± 0.3
C=C1/C(=C/O)[C@H](N)[C@@H]1N | C=C1[C@@H](N)[C@@H](N)[C@@H]1C=O | 43.7 ± 0.6 | -3.0 ± 0.6
C=C1C[C@H](C)[C@H](C)C(=C)N1 | [CH-]=C1C[C@H](C)[C@H](C)C(=C)[NH2+]1 | 82.9 ± 0.7 | 78.7 ± 0.7
C[C@H]1C[C@H](N)C[C@@H]1N=N | C[C@H]1C[C@H](N)C/C1=N\N | 68.3 ± 0.6 | -8.8 ± 0.6